Calculated start, saddle point and product (gas phase, no zero-point energy; from a machine-learned potential, ±0.4 kcal/mol)

CC(=N)S(C)=O → CC#N.C[SH]=O

Reactant (Å):
C -0.857 -0.374 -0.248
C -1.176 -0.349 1.207
N -1.258 -1.273 -1.046
S 0.139 1.032 -0.861
C 1.720 0.233 -0.521
O 0.013 2.148 0.102
H -1.704 0.572 1.451
H -1.783 -1.214 1.454
H -0.262 -0.351 1.801
H -0.969 -1.075 -2.005
H 1.799 -0.677 -1.112
H 1.785 0.022 0.544
H 2.491 0.944 -0.807

Transition state (Å), 44.3 kcal/mol above it:
C -1.044 -0.687 -0.056
C -1.471 -0.994 1.309
N -0.936 -0.955 -1.216
S 0.151 1.323 -0.746
C 1.718 0.443 -0.472
O 0.565 2.740 -0.810
H -2.135 -0.210 1.662
H -1.986 -1.954 1.338
H -0.604 -1.025 1.963
H -0.410 0.054 -1.753
H 1.601 -0.634 -0.548
H 2.079 0.725 0.514
H 2.406 0.813 -1.228

Product (Å), at 5.2 kcal/mol:
C -1.190 -1.430 0.220
C -1.970 -1.149 1.419
N -0.569 -1.644 -0.731
S 0.513 1.443 -0.435
C 2.025 0.557 -0.833
O 0.780 2.894 -0.565
H -2.523 -0.224 1.286
H -2.668 -1.962 1.602
H -1.306 -1.045 2.271
H -0.093 1.016 -1.582
H 1.785 -0.499 -0.933
H 2.715 0.721 -0.009
H 2.437 0.962 -1.753

Changing bonds at start, saddle and product (Å; atoms numbered as listed): C1–S4 1.83, 2.44, 3.40; N3–H10 1.02, 1.26, 2.83; S4–H10 2.64, 1.71, 1.37